[R]CC(N)(O)CO (loss of ammonia): calculated barriers against R (electronic energies, gas phase; products apart; lowest routes found; from a machine-learned potential)

R = cyanomethyl: N#CCCC(N)(O)CO → N.N#CCCC(=O)CO

| R | barrier (kJ/mol) | reaction energy (kJ/mol) |
|---|---|---|
| methylsulfinyl | 150 ± 3 | 39 ± 3 |
| 4-pyridyl | 152 ± 4 | 43 ± 4 |
| fluoro | 157 ± 2 | 52 ± 2 |
| cyanomethyl | 158 ± 3 | 37 ± 3 |
| H | 159 ± 2 | 36 ± 2 |
| 4-cyanophenyl | 160 ± 4 | 43 ± 4 |
| methoxymethyl | 163 ± 3 | 27 ± 3 |
| 4-methylphenyl | 163 ± 4 | 43 ± 4 |
| cyclobutyl | 176 ± 3 | 32 ± 3 |
| cyclopropyl | 178 ± 3 | 38 ± 3 |